Computed reactions, easiest found (gas phase, no zero-point energy; reactants and products apart; closed-shell steps only)

C[C@@H]1O[C@H]2CN1[C@H](F)O2

| product | barrier (kcal/mol) | reaction energy (kcal/mol) |
|---|---|---|
| C/C=N/CC=O.O=CF | 32.9 ± 0.7 | +13.2 ± 0.7 |
| C[C@H]1N=CO[C@H](CF)O1 | 90.1 ± 0.7 | +1.3 ± 0.6 |

CC(Cl)CNN

| product | barrier (kcal/mol) | reaction energy (kcal/mol) |
|---|---|---|
| C=CCNN.Cl | 53.4 ± 0.4 | +21.7 ± 0.4 |
| C/C=C\NN.Cl | 58.7 ± 0.4 | +17.4 ± 0.4 |
| CC(Cl)C=N.N | 65.4 ± 0.4 | -11.2 ± 0.4 |
| NNCCCCl | 73.4 ± 0.5 | +2.5 ± 0.4 |

C/C(Cl)=C/[SiH3].CCc1ncco1

| product | barrier (kcal/mol) | reaction energy (kcal/mol) |
|---|---|---|
| CC[C@@]12N=C[C@@H](O1)[C@@H]([SiH3])[C@@]2(C)Cl | 24.0 ± 0.8 | -9.4 ± 0.8 |
| CC[C@@H]1N=C[C@@H]([SiH2]/C=C(/C)Cl)O1 | 37.1 ± 0.8 | -5.9 ± 0.8 |
| C=C(Cl)[C@@H]([SiH3])[C@@]1(CC)NC=CO1 | 41.6 ± 0.9 | +10.2 ± 0.8 |
| CCC1OC=CN1[SiH2]/C=C(/C)Cl | 54.2 ± 0.8 | -12.8 ± 0.8 |

OCc1cnc[nH]1

| product | barrier (kcal/mol) | reaction energy (kcal/mol) |
|---|---|---|
| OCC1C=NC=N1 | 52.4 ± 0.5 | +16.6 ± 0.5 |
| OCC1=NCN=C1 | 52.7 ± 0.5 | +14.1 ± 0.5 |
| C=O.c1c[nH]cn1 | 80.4 ± 0.5 | +21.2 ± 0.5 |
| O/C=C1\C=NCN1 | 91.3 ± 0.5 | +25.4 ± 0.5 |
| C=C1C=NC(O)N1 | 93.1 ± 0.5 | +14.2 ± 0.5 |

BC(C)(C)C(P)C=O

| product | barrier (kcal/mol) | reaction energy (kcal/mol) |
|---|---|---|
| BC(=C)C.O/C=C\P | 31.1 ± 0.6 | +19.8 ± 0.6 |
| BC(C)(C)C1COP1 | 52.6 ± 0.6 | -2.8 ± 0.6 |
| BC(C)(C)C=C=O.P | 61.4 ± 0.6 | +22.6 ± 0.6 |
| BC(C)(C)C=P.C=O | 63.3 ± 0.6 | +30.6 ± 0.6 |
| BC(C)(C)/C(P)=C/O | 64.4 ± 0.6 | +2.3 ± 0.6 |

C#CC1OC(=O)SS1

| product | barrier (kcal/mol) | reaction energy (kcal/mol) |
|---|---|---|
| C#CC=S=S.O=C=O | 29.7 ± 0.6 | -4.2 ± 0.6 |
| C#CC(=O)SSC=O | 71.7 ± 0.6 | +3.9 ± 0.6 |